Computed reactions and barriers (electronic energies, gas phase; reactants and products apart; ±0.6 kcal/mol)

C[N+](=[CH2:3])[O-:4].FC(F)(F)/[CH:1]=[CH:2]/CCl → CN1[CH2:3][C@@H:2](CCl)[C@H:1](C(F)(F)F)[O:4]1 ([3+2] cycloaddition): formed C1–O4, C2–C3; activation energy 12.7 kcal/mol, energy change -32.6 kcal/mol

C[N+](=[CH2:3])[O-:4].N/[CH:1]=[CH:2]/CCl → CN1[CH2:3][C@H:2](CCl)[C@@H:1](N)[O:4]1 ([3+2] cycloaddition): formed C1–O4, C2–C3; activation energy 14.6 kcal/mol, energy change -33.6 kcal/mol

C[N+](=[CH2:2])[O-:3].ClC/C=C/[NH2:1] → CN([CH2:2][NH:1]/C=C/CCl)[OH:3] (addition): broken N1–H4; formed N1–C2, H4–O3; activation energy 23.3 kcal/mol, energy change -15.9 kcal/mol

C=[N+:3](C)[O-:4].N/[CH:1]=[CH:2]/CCl → C=[N:3]C.N[C@@H:1]1[C@@H:2](CCl)[O:4]1 (exchange): broken N3–O4; formed C1–O4, C2–O4; activation energy 48.7 kcal/mol, energy change -19.6 kcal/mol